Computed activation energies (electronic energies, gas phase; relative to separate molecules; closed-shell steps only; machine-learned potential, ±0.9 kcal/mol)

reaction, barrier (kcal/mol)
C#CCBN=C.FNC1(F)CS1 >> C=NBC/C=C/N(F)C1(F)CS1  58